Loss of hydrogen bromide: 6 computed examples (gas phase, electronic energies; products apart; closed-shell steps only; from a machine-learned potential)

(barrier, reaction energy; eV)
- CC(Br)C=C=N → Br.C/C=C\C#N: 1.27 ± 0.02, -0.30 ± 0.02
- C[C@H](CCN)[C@H](Br)CCl → Br.CC(/C=C/Cl)CCN: 2.52 ± 0.03, 1.00 ± 0.03
- C=C/C=N\C(Br)CO → Br.C=C=C/N=C/CO: 2.10 ± 0.03, 1.35 ± 0.03
- CC(C)C(F)(Br)CO → Br.CC(C)=C(F)CO: 2.36 ± 0.02, 0.93 ± 0.03
- C#COC(C)C(C)(C)Br → Br.C#COC(C)=C(C)C: 2.29 ± 0.03, 0.95 ± 0.03
- CC(=S)OC(=S)C(C)Br → Br.C=CC(=S)OC(C)=S: 2.42 ± 0.09, 0.85 ± 0.03